Calculated reactions (gas phase, electronic energies; relative to separate molecules; closed-shell steps only)

C1=CSCNO1.CC/C=C(/C)F

| product | barrier (kcal/mol) | kind |
|---|---|---|
| C=C(F)[C@H](CC)[C@@H]1CSCNO1 | 39.0 ± 0.8 | addition |
| C=C(F)[C@H](CC)[C@H]1CSCNO1 | 40.6 ± 0.9 | addition |
| C=C(F)[C@H](CC)[C@@H]1CONCS1 | 44.0 ± 0.8 | addition |
| C/C=C\[C@](C)(F)[C@H]1CONCS1 | 46.6 ± 0.8 | addition |

* * *

CC(=O)[C@]1(N)[C@H](C)C[C@@]1(F)Cl

| product | barrier (kcal/mol) | kind |
|---|---|---|
| CC(=O)[C@@]1(N)C(F)=C[C@H]1C.Cl | 59.4 ± 0.8 | loss of hydrogen chloride |
| C[C@@H]1C[C@@](F)(Cl)[C@@]12N[C@@]2(C)O | 61.8 ± 0.8 |  |
| CC(=O)[C@@]1(N)C(Cl)=C[C@H]1C.F | 69.3 ± 0.8 | loss of hydrogen fluoride |
| C.C[C@@H]1C[C@@](F)(Cl)C1=N.[C-]#[O+] | 84.2 ± 0.8 |  |
| CC(=O)C(=N)[C@H](C)C[C@@H](F)Cl | 90.7 ± 0.8 |  |

* * *

C=C1CCNC1(F)S

| product | barrier (kcal/mol) | kind |
|---|---|---|
| C=C1CCNC1=S.F | 23.7 ± 0.6 | loss of hydrogen fluoride |
| C=C1CC[NH2+]C1(F)[S-] | 30.7 ± 0.6 | [1,3] hydrogen shift |
| C=C1CCN=C1S.F | 33.0 ± 0.6 | loss of hydrogen fluoride |
| C=C1CCN=C1F.S | 40.0 ± 0.6 | loss of hydrogen sulfide |
| FC1=C(CS)CCN1 | 47.7 ± 0.6 | [1,3] shift of a group |
| C[C@]12CCN[C@@]1(F)S2 | 57.9 ± 2.1 |  |

* * *

CCC1=C(C(Cl)=C=N)CC1

| product | barrier (kcal/mol) | kind |
|---|---|---|
| C/C=C1/CC/C1=C(\Cl)C=N | 35.2 ± 0.7 | [1,5] hydrogen shift |
| C=C(CC)C(=C)C(Cl)=C=N | 36.4 ± 0.7 | ring opening |
| CCC1CC/C1=C(\Cl)C#N | 37.7 ± 0.8 | [1,5] hydrogen shift |
| N=C/C(Cl)=C1/CCC12CC2 | 49.6 ± 2.1 |  |
| CCC1=C(C2(Cl)C=N2)CC1 | 61.5 ± 0.7 |  |
| CCC1=CC/C1=C(\Cl)[C]N | 64.0 ± 0.7 | [1,6] hydrogen shift |
| C=C1CC/C1=C(\Cl)C(C)=N | 66.3 ± 0.7 | [1,5] shift of a group |
| CCC(=C=C(Cl)C#N)CC | 73.5 ± 0.7 |  |
| N=C1CCC2CCC2=C1Cl | 80.2 ± 2.1 |  |